Easiest reactions found, calculated (electronic energies, gas phase; products apart; closed-shell steps only)

From CN[C@]1(C)[Si](C)(C)[Si@]1(N)O
→ C[C@@H]1NC[Si](C)(C)[Si@]1(N)O: ΔE -129 ± 3 kJ/mol; barrier 304 ± 3 kJ/mol

* * *

From CC(=N)N1C[C@H](N)[C@@H](N)O1
→ CC(=N)N(O)CC(N)C=N: ΔE 33 ± 3 kJ/mol; barrier 175 ± 3 kJ/mol
→ CC(=N)N1CC(N)=CO1.N: ΔE 85 ± 3 kJ/mol; barrier 290 ± 3 kJ/mol
→ CC(=N)N(CCN)OC=N: ΔE 48 ± 3 kJ/mol; barrier 408 ± 3 kJ/mol

* * *

From C#CN1CCC12[BH2-][NH2+]C2
→ C=C=NCCC1=[BH-][NH2+]C1: ΔE -50 ± 3 kJ/mol; barrier 155 ± 3 kJ/mol
→ C=C=NCCC1=C[NH2+][BH2-]1: ΔE -84 ± 3 kJ/mol; barrier 206 ± 3 kJ/mol

* * *

From C[C@H]1CP[C@H](C)C1
→ C.CC1CC=PC1: ΔE 72 ± 2 kJ/mol; barrier 368 ± 9 kJ/mol
→ C.C[C@@H]1C[C@@H]2CP21: ΔE 132 ± 2 kJ/mol; barrier 396 ± 2 kJ/mol
→ C/C=P/CC(C)C: ΔE 71 ± 2 kJ/mol; barrier 404 ± 2 kJ/mol
→ C=PC(C)CCC: ΔE 87 ± 2 kJ/mol; barrier 414 ± 2 kJ/mol